Computed barriers and reaction energies (electronic energies, gas phase)

CC/C(=C(\CO)[CH:2]1C[O:3]1)[CH3:1]>>CCC(/C(CO)=[CH:2]\C[OH:3])=[CH2:1]
broken C1–H4, C2–O3; formed O3–H4
barrier 48.5 ± 0.6 kcal/mol, ΔE = -10.3 ± 0.4 kcal/mol

CC/C(C)=C(\CO)[CH:1]1[CH2:2][O:3]1>>CC/C(C)=C(\CO)[CH2:1][CH:2]=[O:3]
broken C1–O3, C2–H4; formed C1–H4
barrier 51.5 ± 2.0 kcal/mol, ΔE = -21.1 ± 0.4 kcal/mol

CC/C(C)=C(\CO)[CH:1]1[CH2:2][O:3]1>>CC/C(C)=C(\CO)[C:1]([CH3:2])=[O:3]
broken C1–H4, C2–O3; formed C2–H4
barrier 62.3 ± 2.1 kcal/mol, ΔE = -28.8 ± 0.4 kcal/mol

CC/[C:1](C)=[C:2](\C[OH:3])C1CO1>>CC[C@@H:1](C)[C@@:2]1([C@H]2CO2)C[O:3]1
broken O3–H4; formed C1–H4, C2–O3
barrier 74.0 ± 0.4 kcal/mol, ΔE = +10.1 ± 0.4 kcal/mol

C/C(=C(/CO)[CH:2]1O[CH2:3]1)[CH2:1]C>>CC(/C(CO)=[CH:2]/O[CH3:3])=[CH:1]/C
broken C1–H4, C2–C3; formed C3–H4
barrier 92.0 ± 0.4 kcal/mol, ΔE = -4.5 ± 0.4 kcal/mol